Calculated relative energies of isomers, kcal/mol (gas phase, no zero-point energy; best shapes found; ±0.5 kcal/mol)

| isomer | energy |
|---|---|
| C1=Cc2ccoc2C1 | 0 |
| C=C1[C@H]2C(=O)C=C[C@@H]12 | 22 |
| C#CC1C=CCC1=O | 23 |
| C#C/C(C=O)=C/C=C | 37 |
| C1=COC2CC=CC=12 | 62 |

| isomer | energy |
|---|---|
| C=C(C)C(=[NH2+])O | 0 |
| CC(=[NH2+])C(C)=O | 5 |
| CC1(C)OC1=[NH2+] | 25 |
| CC(C)(N)C#[O+] | 26 |
| CC(C)=[O+][C]N | 51 |